Isomers, calculated energies in kcal/mol (gas phase, no zero-point energy; best shapes found; machine-learned potential, ±0.6 kcal/mol)

CO[C@H](C)[C@@]1(CCl)SC1(C)C  0.0
CO[C@H](C)[C@]1(CCl)SC1(C)C  2.0
CO[C@H](C)C(=C(C)C)[C@@H](S)Cl  6.0
COC(C)/C(=C\Cl)C(C)(C)S  7.7

C[C@H]1[C@H](C#N)CC[C@]1(C)F  0.0
C[C@@H]1[C@@H](C)[C@H](C#N)C[C@@H]1F  1.9
C[C@@]12C(=N)[C@@H]1CC[C@]2(C)F  35.7
C=CC(C)(F)CCC=C=N  46.7
C[C@]1(F)CC[C@H]2[C]NC[C@@H]21  50.6

BCC1=C(C)C(=N)CC1  0.0
BC/C(=C\C)CCC#N  8.3
B[C@]12CCC(=N)[C@@]1(C)C2  9.2
C[C@]12B[C@@]1(C)C(=N)CC2  16.7
CC1=C(N)CCC12BC2  24.3

N=CC(O)=C=CF  0.0
OC1=C=C(F)NC1  5.4
NC=C=C=C(O)F  12.6
NCC(=O)C#CF  15.6
[NH2+]=CC([O-])=C=CF  18.7
N/C=C(/O)C#CF  21.4

C=CC1CP(C)O1  0.0
C/P=C/C(C)C=O  4.8
C[C@H]1[C@@H]2OP(C)[C@H]12  10.8

CC1CSC12OCCO2  0.0
C=C(C)C(=S)OCCO  4.1
CC(CS)=C1OCCO1  4.4
CC1(C)SC12OCCO2  4.9
C=C(C)C1(S)OCCO1  6.1
CC1(S)CC12OCCO2  18.6

C/C(Cl)=C1\C=CC1=N  0.0
C#CC(=N)/C=C(/C)Cl  9.5
C#C/C(N)=C\C(=C)Cl  12.3
C=C(Cl)C1=C(N)C1=C  23.7
C#CC(N)=C=C(C)Cl  26.0
CC=C=C(N)C#CCl  33.9
C/C(Cl)=C1/C=C=C1N  49.8

C=C1C(C(=O)C=O)CN1C  0.0
CN1CC2=C1CC(O)C2=O  1.7
CN1C[C@H]2C(=O)[C@@H](O)C=C21  2.8
CN1CC(C=O)=C1/C=C\O  5.1
CN1C[C@@H]2C1=C[C@@H]1O[C@@]12O  22.0
C[N+]1=C2CC(O)=C([O-])C2C1  24.8
CN1CC([C]O)/C1=C\C=O  37.7
CN1C[C@H]2C(=O)[C@H]3O[C@H]3[C@@H]21  39.3

CC(=O)N(C)CCNS  0.0
CNCCNSC(C)=O  5.9
CN1CCNSC1(C)O  7.0
C=CN(C)C(C)(O)SN  15.4

CC1=C(S)C(C)(O)C1=O  0.0
CC1=C(O)C(C)(O)C1=S  4.7
CC(=C=O)/C(S)=C(/C)O  5.3
C[C@H]1C(=O)[C@]2(C)O[C@]12S  21.2